Easiest reactions found, calculated (electronic energies, gas phase; products apart; closed-shell steps only; machine-learned potential)

reaction, barrier, reaction energy (kcal/mol)
C#CCC[C@H](C)[C@@H](O)CC >> C#CCCC(C)/C=C/C.O  74.5 ± 0.4  11.4 ± 0.4
C#CCC[C@H](C)[C@@H](O)CC >> CC[C@@H]1OC=CCC[C@@H]1C  79.6 ± 0.5  -24.0 ± 0.4
C#CCC[C@H](C)[C@@H](O)CC >> C#CCCC(C)C=O.CC  89.2 ± 0.4  11.8 ± 0.4
C=C(C)[C@H](F)O[C@@H](N)CC >> C=C(C)C(O)F.CCC=N  51.3 ± 0.7  15.9 ± 0.7
C=C(C)[C@H](F)O[C@@H](N)CC >> C=C(C)C(F)OC=N.CC  104.1 ± 0.7  14.9 ± 0.7
O=C=C1N=CNC2=C1CN2 >> C=c1c(=C=O)nc[nH]c1=N  24.9 ± 0.7  -37.0 ± 0.7
O=C=C1N=CNC2=C1CN2 >> C#N.N=C1NCC1=C=C=O  51.0 ± 0.7  16.4 ± 0.7
O=C=C1N=CNC2=C1CN2 >> O=C=C1N=C[N-]C2=C1C[NH2+]2  64.3 ± 0.7  28.9 ± 0.7
O=C=C1N=CNC2=C1CN2 >> O=C=C1N=CN[C@H]2N3C[C@]123  66.6 ± 0.7  6.8 ± 0.7
CC1=CC[C@](C)(CF)[C@@H]1O >> CC1=CC(C)(CF)C=C1.O  71.1 ± 0.7  11.2 ± 0.7
CC1=CC[C@](C)(CF)[C@@H]1O >> C[C@]1(CF)CC[C@@]2(C)O[C@@H]12  72.8 ± 0.7  7.6 ± 0.7
CC1=CC[C@](C)(CF)[C@@H]1O >> C/C=C/CC(C)(C=O)CF  88.7 ± 0.7  12.1 ± 0.7
CC1=CC[C@](C)(CF)[C@@H]1O >> C/C(C=O)=C/CC(C)CF  91.0 ± 0.7  8.1 ± 0.7
CC1(C)CCNOC1(C)N >> CC(=N)C(C)(C)CCNO  55.9 ± 0.7  12.5 ± 0.7
CC1(C)CCNOC1(C)N >> CC(N)(O)C(C)(C)CC=N  70.4 ± 0.7  -22.8 ± 0.7
CC1(C)CCNOC1(C)N >> CC1(C)C[C@H](N)O[C@]1(C)N  73.3 ± 0.7  -37.5 ± 0.7
CC1(C)CCNOC1(C)N >> C=C(C)CCNO.C[C]N  102.7 ± 0.7  73.1 ± 0.7
CC1=CO[C@H]1[C@H]1CN1 >> C/C(C=O)=C\C1CN1  25.2 ± 0.6  -27.2 ± 0.6
CC1=CO[C@H]1[C@H]1CN1 >> C/N=C\C1OC=C1C  68.3 ± 0.6  -6.8 ± 0.6
NC1=C=NN=CC1=O >> N#CC1(N)N=CC1=O  6.0 ± 2.1  -42.0 ± 2.1
NC1=C=NN=CC1=O >> NC#C/N=N\C=C=O  14.8 ± 2.1  13.2 ± 2.1
NC1=C=NN=CC1=O >> N=C1C=NN=CC1=O  42.4 ± 2.1  -33.0 ± 2.1
C/C=C(/C=C(/C)O)OC >> CC/C(=C\C(C)=O)OC  20.9 ± 0.4  -10.1 ± 0.4
C/C=C(/C=C(/C)O)OC >> COC1=C[C@](C)(O)[C@@H]1C  49.1 ± 0.4  10.2 ± 0.4
C/C=C(/C=C(/C)O)OC >> C=O.CC=C=CC(C)O  67.7 ± 0.5  35.4 ± 0.4
C/C=C(/C=C(/C)O)OC >> C=C=C/C(=C/C)OC.O  88.1 ± 0.4  35.8 ± 0.4